Calculated reaction energies (gas phase, no zero-point energy; products apart; closed-shell steps only; machine-learned potential, ±0.6 kcal/mol)

{"reactant": "OC1CC23C=P12O3", "reactions_kcal_mol": [{"product": "O=C1C=PC(O)C1", "reaction_energy": -58}, {"product": "C#CCC(O)P=O", "reaction_energy": -32}]}


{"reactant": "C=C(NO)C(C)(O)F", "reactions_kcal_mol": [{"product": "C=C(NO)C(C)=O.F", "reaction_energy": 5, "type": "loss of hydrogen fluoride"}, {"product": "C[C@]1(F)O[C@]1(C)NO", "reaction_energy": 10}, {"product": "C[C@](O)(F)[C@@]1(O)CN1", "reaction_energy": -26}, {"product": "C/C(=N/O)C(C)(O)F", "reaction_energy": -11, "type": "[1,3] hydrogen shift"}, {"product": "C=C(F)C(=C)NO.O", "reaction_energy": 22, "type": "loss of water"}]}


{"reactant": "CC[C@H](Cl)[C@@](C)(N)NC", "reactions_kcal_mol": [{"product": "CCC(Cl)C(C)=N.CN", "reaction_energy": 15, "type": "loss of methylamine"}, {"product": "CCC(Cl)/C(C)=N/C.N", "reaction_energy": 11, "type": "loss of ammonia"}, {"product": "C=C(NC)C(Cl)CC.N", "reaction_energy": 12, "type": "loss of ammonia"}, {"product": "CC/C(Cl)=C(\\C)N.CN", "reaction_energy": 16, "type": "loss of methylamine"}, {"product": "CC[C-](Cl)C(C)([NH3+])NC", "reaction_energy": 62, "type": "[1,3] hydrogen shift"}]}


{"reactant": "C/C(Cl)=C1/CNNC1S", "reactions_kcal_mol": [{"product": "C/C(Cl)=C1/CN[NH2+]C1[S-]", "reaction_energy": 19, "type": "[1,3] hydrogen shift"}, {"product": "C/C(Cl)=C/CNNC=S", "reaction_energy": 0}, {"product": "C[C@H](Cl)[C@]12CNN[C@H]1S2", "reaction_energy": -3}, {"product": "C=C([C@@H](C)Cl)[C@H](S)N=N", "reaction_energy": 13}, {"product": "C=C=C1CNNC1S.Cl", "reaction_energy": 34, "type": "loss of hydrogen chloride"}]}


{"reactant": "CB1N=C(Cl)C(P)N1C", "reactions_kcal_mol": [{"product": "C[NH+]1C2P[B-]1(C)N=C2Cl", "reaction_energy": 31}, {"product": "CB1N[C@]2(Cl)P[C@@H]2N1C", "reaction_energy": -2}, {"product": "C[B-]1=NC(=P)C=[N+]1C.Cl", "reaction_energy": 30, "type": "loss of hydrogen chloride"}]}


{"reactant": "C=C1[C@H](N)CC[C@@]1(F)[C@@H](C)N", "reactions_kcal_mol": [{"product": "C=C1C([C@@H](C)N)=CC[C@H]1N.F", "reaction_energy": 11, "type": "loss of hydrogen fluoride"}, {"product": "C=CN.CC1=C(F)CCC1N", "reaction_energy": 20}, {"product": "C[C@@H](N)[C@]1(F)CC[C@H]2N[C@]21C", "reaction_energy": 6}, {"product": "C=C[C@@](F)(CCC=N)[C@@H](C)N", "reaction_energy": 14}]}